Lowest calculated barriers found (gas phase, electronic energies; reactants and products apart; closed-shell steps only; machine-learned potential)

From CC#CCC(C)(Cl)C(C)(C)O

| product | reaction energy (kJ/mol) | barrier (kJ/mol) | kind |
|---|---|---|---|
| C=C(CC#CC)C(C)(C)O.Cl | 91 ± 3 | 193 ± 3 | loss of hydrogen chloride |
| CC#CCC(C)(C)C(C)=O.Cl | 27 ± 3 | 218 ± 3 | loss of hydrogen chloride |
| C=C(C)C(C)(Cl)CC#CC.O | 71 ± 3 | 299 ± 3 | loss of water |
| CC#CCC(C)Cl.CC(C)=O | 44 ± 3 | 376 ± 3 | loss of acetone |
| C.CC#CCC(C)(Cl)C(C)=O | 36 ± 3 | 394 ± 3 | loss of methane |

From C=C1C[C@@H](O)[C@@](C)(O)N=N1

| product | reaction energy (kJ/mol) | barrier (kJ/mol) | kind |
|---|---|---|---|
| CC(=O)C(O)CC(C)=[N+]=[N-] | 5 ± 3 | 253 ± 3 |  |
| CC1=NN=C(CO)CC1O | -17 ± 3 | 315 ± 9 | [1,5] shift of a group |

From FC(=S)[C@@H]1C2=C[C@H]21

| product | reaction energy (kJ/mol) | barrier (kJ/mol) | kind |
|---|---|---|---|
| C#C/C=C/C(F)=S | -202 ± 2 | 33 ± 2 |  |
| FC(=S)C=C1C=C1 | -135 ± 2 | 139 ± 2 | ring opening |
| FC(=S)C1=CC=C1 | -87 ± 2 | 225 ± 2 |  |
| F[C@]1(S)[C@H]2C3=C[C@@]321 | 167 ± 2 | 230 ± 2 |  |

From C=c1osc(=S)c1=C.O=C1N=CC1S

| product | reaction energy (kJ/mol) | barrier (kJ/mol) | kind |
|---|---|---|---|
| C=C1OSC2=C1C[C@@H]1[C@@H](S)C(=O)N1S2 | -155 ± 4 | 58 ± 4 | [4+2] cycloaddition |
| C=C1OSC2=C1CO[C@@]1(N=C[C@@H]1S)S2 | -53 ± 4 | 77 ± 4 | [4+2] cycloaddition |
| S=c1soc2c1CO[C@@]1(C2)N=C[C@H]1S | -147 ± 4 | 79 ± 4 | [4+2] cycloaddition |
| C=C1C(=S)SOC1(C)N1C=C(S)C1=O | -90 ± 4 | 129 ± 4 | addition |

From C[SiH2]/C=C/C(C)(CO)C(=O)O

| product | reaction energy (kJ/mol) | barrier (kJ/mol) | kind |
|---|---|---|---|
| C=O.C[SiH2]C/C=C(\C)C(=O)O | 62 ± 3 | 175 ± 3 | loss of formaldehyde |
| C=O.C[SiH2]/C=C/C(C)=C(O)O | 161 ± 3 | 183 ± 3 | loss of formaldehyde |
| C[SiH2]/C=C/C1(C)COC1(O)O | 87 ± 3 | 239 ± 3 |  |
| C[SiH2]C/C=C(/C)CO.O=C=O | -25 ± 3 | 275 ± 3 | loss of carbon dioxide |
| C[SiH2]C[C@@H]1OC[C@]1(C)C(=O)O | 30 ± 3 | 287 ± 3 |  |
| C[SiH2][C@@H]1C[C@](C)(CO)C(=O)O1 | -32 ± 3 | 298 ± 3 |  |
| C[SiH2]/C=C/C(C)CO.O=C=O | -18 ± 3 | 319 ± 3 | loss of carbon dioxide |
| C=O.C[SiH2]/C=C/C(C)C(=O)O | 82 ± 3 | 390 ± 3 | loss of formaldehyde |

From C=C1NOC1=S.ON1C=CC1

| product | reaction energy (kJ/mol) | barrier (kJ/mol) | kind |
|---|---|---|---|
| C=C1NOC1=S.[O-][NH+]1C=CC1 | 85 ± 3 | 92 ± 4 |  |
| ON1CCC1CC1=NOC1=S | -165 ± 3 | 105 ± 3 | addition |